Computed reactions and their energies (gas phase, no zero-point energy; products apart; closed-shell steps only)

product, reaction energy (kcal/mol)

Start: CC#CNC(C(=O)O)C(C)C
C/C=C1\NC(C(C)C)C(=O)O1	-27.9 ± 0.8
C/C=C1/NC(C(C)C)C(=O)O1	-27.3 ± 0.8
CC(=C=N)O/C(O)=C/C(C)C	+25.5 ± 0.8  ([3,3] sigmatropic shift)
CC=C=[NH+]/C(=C(\[O-])O)C(C)C	+17.1 ± 0.8  ([1,4] hydrogen shift)
CC#CNCC(C)C.O=C=O	-4.5 ± 0.8  (loss of carbon dioxide)
CC#CNC(=C(O)O)C(C)C	+24.5 ± 0.8  ([1,3] hydrogen shift)
CC#CNC(=C=O)C(C)C.O	+42.7 ± 0.8  (loss of water)
CC1=C=N[C@@H](C(C)C)[C@H](O)O1	+35.8 ± 0.8

* * *

Start: CSC(Nc1ccc(C)cc1)C(=O)O
CS/C=N/c1ccc(C)cc1.O.[C-]#[O+]	+29.6 ± 1.0
CSC(=C=O)Nc1ccc(C)cc1.O	+40.1 ± 1.0  (loss of water)

* * *

Start: C=CCC(N)C(=O)O
C=CC.N=CC(=O)O	+22.1 ± 0.6  (loss of propene)
C[C@@H]1C[C@H](N)C(=O)O1	-10.9 ± 0.6
NC1CCCOC1=O	-5.1 ± 0.6
C[C@@H]1C[C@@]1(N)C(=O)O	+1.1 ± 0.6
NC1C=CCC1(O)O	+5.0 ± 0.6
C=CCCN.O=C=O	-3.0 ± 0.6  (loss of carbon dioxide)
C=CCC(N)=C(O)O	+20.7 ± 0.6  ([1,3] hydrogen shift)
C[C@@H]1C[C@H](C(=O)O)N1	+6.2 ± 0.6

* * *

Start: NC(F)C(=O)O
F.[NH2+]=CC(=O)[O-]	+33.3 ± 0.4  (loss of hydrogen fluoride)
F.N=CC(=O)O	+14.0 ± 0.4  (loss of hydrogen fluoride)
OC1(O)NC1F	+39.2 ± 0.4
NC(F)=C(O)O	+27.7 ± 0.4  ([1,3] hydrogen shift)